Loss of hydrogen chloride, calculated (gas phase, electronic energies; closed-shell steps only; ±3 kJ/mol)

(barrier; kJ/mol)
CC(C)N(O)C(C)Cl | C/C=[N+](\[O-])C(C)C.Cl | 43
CC(F)(Cl)N1PC(=S)CCS1 | C=C(F)N1PC(=S)CCS1.Cl | 120
C=CC(=S)C(O)(Cl)CC | C=CC(=S)C(=O)CC.Cl | 132
C=CC(=S)C(C)(O)Cl | C=CC(=S)C(C)=O.Cl | 134
CC(=O)NC#CCCCl | C=CC#CNC(C)=O.Cl | 257